Calculated reactions (gas phase, electronic energies; relative to the pair in contact; ±0.5 kcal/mol)

**C=CCCl.[CH2-]C#N**

| product | barrier (kcal/mol) | kind |
|---|---|---|
| C=CCCC#N.[Cl-] | 6.3 | substitution at carbon |
| CC#N.[CH2-]/C=C\Cl | 11.6 | hydrogen transfer between molecules |
| C=C[CH-]Cl.CC#N | 13.4 | hydrogen transfer between molecules |
| [CH2-]C(CCl)CC#N | 13.9 | addition |
| C=C=C.CC#N.[Cl-] | 16.8 | loss of chloride |
| C=[C-]CCl.CC#N | 21.8 | hydrogen transfer between molecules |
| CC#N.[CH-]=CCCl | 22.3 | hydrogen transfer between molecules |